Loss of hydrogen: 10 computed examples (electronic energies, gas phase; products apart; closed-shell steps only; machine-learned potential, ±0.5 kcal/mol)

barrier, reaction energy in kcal/mol
CCC#CC(N)N>>CC=C=C=C(N)N.[H][H]  79.2  32.8
BCOC(F)CC>>C[C@H]1BCO[C@@H]1F.[H][H]  30.1  9.7
[BH3-]C(C=[N+](C)C)CCO>>BOCC/C=C\N(C)C.[H][H]  71.7  -9.3
BC(O)/C(F)=C\O>>B/C(O)=C(/F)C=O.[H][H]  61.7  17.0
N#CN/C=C(\N)CO>>N#C/N=C/C(=N)CO.[H][H]  76.0  31.0
CC(=C=N)C(C)N>>C/C(N)=C(\C)C#N.[H][H]  65.6  -2.2
CCN/C=C(\C)N>>C=C(N)/C=N/CC.[H][H]  64.2  24.3
[BH3-]C(C=[N+](C)C)CCO>>[BH3-]C(C=[N+](C)C)CC=O.[H][H]  95.1  22.1
CC(CBr)OP>>BrCC1CPO1.[H][H]  93.7  29.1
FC(=S)C(=S)NP>>Fc1[s+][pH]nc1[S-].[H][H]  71.4  40.9